Partners for FC(F)C1CO1: lowest computed barriers found (gas phase, no zero-point energy; relative to separate molecules; closed-shell steps only)

| partner | products | barrier (eV) | reaction energy (eV) |
|---|---|---|---|
| hydrogen bromide | OC(CBr)C(F)F | 1.46 ± 0.02 | -1.47 ± 0.02 |
| hydroxyborane | CC(OBO)C(F)F | 1.63 ± 0.03 | -3.48 ± 0.02 |
| formic acid | O=COC(CO)C(F)F | 1.82 ± 0.03 | -1.15 ± 0.03 |
| nitrone | CN(O)C[C@@H]1O[C@@H]1C(F)F | 1.91 ± 0.03 | -0.86 ± 0.03 |
| cyclopentadiene | FC(F)[C@@]1([C@H]2C=CCC2)CO1 | 2.23 ± 0.03 | -1.00 ± 0.03 |
| boron trifluoride | C=[O+]C(C(F)F)[B-](F)(F)F | 2.28 ± 0.03 | 1.05 ± 0.03 |
| ethanol | CCOC(CO)C(F)F | 2.30 ± 0.03 | -1.22 ± 0.03 |
| formonitrile oxide | FC(F)C1C=NOCO1 | 2.35 ± 0.03 | -2.10 ± 0.03 |
| 1,3-butadiene | C/C=C\CC(F)(F)C1CO1 | 2.40 ± 0.09 | -1.21 ± 0.03 |
| phosphine | CC(OP)C(F)F | 2.79 ± 0.09 | -1.88 ± 0.02 |